Isomers by computed energy, kJ/mol (electronic energies, gas phase; best shapes found; ±2 kJ/mol)

| isomer | energy |
|---|---|
| CNC(Br)/N=C/SN | 0 |
| CNC(Br)N(N)C=S | 17 |
| CN1[C@@H](Br)N(N)[C@H]1S | 123 |